Calculated barriers (gas phase, electronic energies)

reaction, barrier (kcal/mol)
C[BH2-][NH+]=C=NCCF -> BN/C(C)=N\CCF | 33 ± 1
C[BH2-][NH+]=C=NCCF -> CBN/C=N/CCF | 45 ± 1
C[BH2-][NH+]=C=NCCF -> C=CF.C[BH2-][NH2+]C#N | 56 ± 1
C[BH2-][NH+]=C=NCCF -> FCC[NH+]1[C]N[BH2-]C1 | 56 ± 1
C[BH2-][NH+]=C=NCCF -> C=CN=C=[NH+][BH2-]C.F | 68 ± 1
C[BH2-][NH+]=C=NCCF -> FCCNC1=[NH+][BH2-]C1 | 68 ± 1
C[BH2-][NH+]=C=NCCF -> C[BH2-][NH+]1N=C1CCF | 70 ± 2
CC(C)CN(O)[SiH2]N -> CC(C)CN[SiH](N)O | 39 ± 2
CC(C)CN(O)[SiH2]N -> CC(C)C=N.N[SiH2]O | 44 ± 1
CC(C)CN(O)[SiH2]N -> CC(C)/C=N/[SiH2]N.O | 56 ± 1
CC(C)CN(O)[SiH2]N -> CC(C)C/N=[SiH]/N.O | 73 ± 1
CC(C)CN(O)[SiH2]N -> CC(C)C/N=[SiH]\N.O | 73 ± 1